Computed reactions and their energies (gas phase, electronic energies; reactants and products apart; ±0.4 kcal/mol)

# CC1(O)C=COC1=C=O

| product | reaction energy (kcal/mol) |
|---|---|
| CC(=O)/C=C\OC#CO | +40.0 |
| CC(=O)/C=C\OC=C=O | +6.7 |
| O=C[C@]12C[C@@]1(O)C=CO2 | -2.8 |
| C=C(O)/C=C\OC#CO | +50.0 |
| C=COC(=C=O)C(C)=O | -0.6 |
| C.O=C=C1OC=CC1=O | -2.3 |

# BC(=C)N.N#C/C(N)=C\Br

| product | reaction energy (kcal/mol) |
|---|---|
| C=C(N)B/N=C/C(N)=C\Br | -42.4 |